Calculated start, saddle point and product (gas phase, electronic energies; ±3 kJ/mol)

C=C(C)C(S)=C=C=S → C=C(C)C(=S)C=C=S ([1,3] hydrogen shift)

Start (Å)
C -1.28 1.54 0.76
C -0.30 0.68 0.42
C 1.12 0.88 0.85
C -0.58 -0.51 -0.39
S -2.25 -0.76 -0.91
C 0.38 -1.37 -0.73
C 1.29 -2.18 -1.05
S 2.43 -3.19 -1.45
H -1.05 2.41 1.36
H -2.31 1.40 0.46
H 1.77 0.96 -0.02
H 1.21 1.79 1.44
H 1.47 0.03 1.44
H -1.98 -1.90 -1.56

Saddle point (Å), 123 kJ/mol above the start
C -1.20 1.61 0.82
C -0.34 0.68 0.41
C 1.13 0.71 0.74
C -0.81 -0.44 -0.40
S -2.42 -0.73 -0.93
C -0.05 -1.48 -0.89
C 1.13 -2.01 -0.98
S 2.45 -2.82 -1.20
H -0.87 2.45 1.43
H -2.25 1.55 0.57
H 1.73 0.75 -0.17
H 1.36 1.59 1.34
H 1.42 -0.18 1.29
H -1.34 -1.88 -1.42

Product (Å), -23 kJ/mol from the start
C -1.15 1.62 0.85
C -0.40 0.62 0.36
C 1.08 0.59 0.65
C -1.02 -0.45 -0.45
S -2.63 -0.47 -0.82
C -0.23 -1.55 -0.98
C 1.06 -1.84 -0.88
S 2.54 -2.31 -0.86
H -0.70 2.40 1.44
H -2.21 1.66 0.65
H 1.66 0.62 -0.27
H 1.35 1.45 1.25
H 1.36 -0.31 1.20
H -0.78 -2.28 -1.56

Changing bonds at start, saddle and product (Å; atoms numbered as listed): S5–H14 1.34, 1.66, 2.69; C6–H14 2.56, 1.45, 1.09


N/C=C1/NN=C(S)CC1=O → N=CC1=C(O)CC(S)=NN1 ([1,5] hydrogen shift)

Start (Å)
N 1.48 -1.88 1.74
C 1.55 -1.26 0.54
C 0.75 -0.23 0.17
N 0.96 0.48 -1.05
N -0.19 0.68 -1.84
C -1.21 1.06 -1.18
S -2.73 1.39 -1.98
C -1.17 1.31 0.31
C -0.36 0.22 0.97
O -0.66 -0.26 2.06
H 1.96 -2.75 1.88
H 0.70 -1.64 2.33
H 2.32 -1.62 -0.13
H 1.65 0.04 -1.64
H -2.28 1.10 -3.20
H -0.64 2.26 0.46
H -2.15 1.38 0.76

Saddle point (Å), 43 kJ/mol above the start
N 1.42 -1.77 1.77
C 1.64 -1.28 0.58
C 0.78 -0.28 0.09
N 0.96 0.33 -1.18
N -0.20 0.67 -1.87
C -1.19 1.06 -1.16
S -2.69 1.55 -1.94
C -1.18 1.19 0.34
C -0.28 0.13 0.89
O -0.50 -0.37 2.05
H 2.05 -2.48 2.10
H 0.39 -1.17 2.19
H 2.47 -1.63 -0.03
H 1.53 -0.22 -1.80
H -2.25 1.31 -3.18
H -0.79 2.18 0.61
H -2.17 1.09 0.76

Product (Å), 24 kJ/mol from the start
N 1.60 -1.80 1.77
C 1.70 -1.28 0.59
C 0.74 -0.32 0.11
N 0.92 0.22 -1.19
N -0.21 0.64 -1.87
C -1.19 1.06 -1.17
S -2.64 1.66 -1.97
C -1.22 1.15 0.34
C -0.29 0.11 0.87
O -0.55 -0.31 2.11
H 2.34 -2.45 1.96
H 0.15 -0.98 2.34
H 2.51 -1.54 -0.09
H 1.44 -0.39 -1.80
H -2.19 1.41 -3.20
H -0.91 2.15 0.66
H -2.22 0.98 0.72

Changing bonds at start, saddle and product (Å; atoms numbered as listed): N1–H12 1.01, 1.27, 1.76; O10–H12 1.96, 1.20, 0.99


C=C=C(C(=O)F)C1(Cl)CO1 → C=C1OCC(Cl)=C1C(=O)F ([1,3] shift of a group)

Start (Å)
C -0.23 -0.14 -2.67
C 0.11 0.08 -1.43
C 0.43 0.29 -0.18
C 1.14 1.50 0.26
O 1.35 1.82 1.39
F 1.55 2.26 -0.76
C 0.07 -0.69 0.89
Cl 1.48 -1.55 1.51
C -1.09 -0.53 1.76
O -1.05 -1.48 0.66
H -1.18 0.21 -3.05
H 0.43 -0.67 -3.33
H -1.75 0.31 1.60
H -1.05 -0.97 2.74

Saddle point (Å), 201 kJ/mol above the start
C -0.40 -0.13 -2.37
C -0.10 0.05 -1.12
C 0.58 0.34 0.01
C 1.58 1.41 0.12
O 2.26 1.68 1.05
F 1.68 2.11 -1.03
C 0.19 -0.41 1.16
Cl 1.34 -1.11 2.19
C -1.25 -0.67 1.36
O -1.35 -1.22 0.10
H -1.43 -0.14 -2.69
H 0.39 -0.32 -3.09
H -1.85 0.23 1.52
H -1.41 -1.39 2.16

Product (Å), -161 kJ/mol from the start
C -0.68 0.29 -2.11
C -0.53 0.00 -0.82
C 0.60 0.23 0.10
C 1.90 0.85 -0.19
O 2.79 1.02 0.57
F 2.00 1.23 -1.47
C 0.23 -0.24 1.31
Cl 1.09 -0.25 2.76
C -1.15 -0.79 1.24
O -1.53 -0.62 -0.12
H -1.60 0.04 -2.61
H 0.11 0.78 -2.66
H -1.83 -0.25 1.90
H -1.17 -1.85 1.50

Changing bonds at start, saddle and product (Å; atoms numbered as listed): C7–O10 1.39, 2.04, 2.30; C2–O10 2.86, 2.16, 1.38